Calculated reactions and barriers (electronic energies, gas phase; products apart; from a machine-learned potential, ±0.5 kcal/mol)

reactant: CC(C)=[N:1]P(O)[OH:2]
product: CC(C)=[NH+:1]P(O)[O-:2]
bonds: broken O2–H3; formed N1–H3
barrier: 26.9 kcal/mol
reaction energy: 4.6 kcal/mol

reactant: CC(C)=N[P:1]([OH:2])[OH:3]
product: CC(C)=N[P:1]=[O:3].[OH2:2]
bonds: broken P1–O2, O3–H4; formed O2–H4
barrier: 39.5 kcal/mol
reaction energy: 27.1 kcal/mol

reactant: C[C:1](C)=N[P:2](O)[OH:3]
product: C[C:1](C)(/N=[P:2]\O)[OH:3]
bonds: broken P2–O3; formed C1–O3
barrier: 50.9 kcal/mol
reaction energy: 16.3 kcal/mol